Calculated barriers for different R in [R]CC(=O)S (loss of hydrogen sulfide) (electronic energies, gas phase; products apart; closed-shell steps only; lowest routes found; from a machine-learned potential, ±0.5 kcal/mol)

R = chloro: O=C(S)CCl → O=C=CCl.S

R,barrier / kcal/mol,reaction energy / kcal/mol
trimethylsilyl,57,+24
dimethylphosphino,60,+25
carboxy,61,+23
formyl,62,+22
silyl,62,+22
dihydroxyboryl,63,+21
tert-butyl,64,+31
methylthio,64,+30
cyano,64,+28
bromo,64,+34
isopropenyl,65,+27
amino,65,+36
cyclobutyl,65,+31
methoxy,65,+41
ethyl,66,+32
dimethylamino,66,+37
chloro,66,+36
H,66,+30
2-oxopropyl,66,+32
difluoromethyl,67,+31
propargyl,67,+33
2-hydroxyethyl,67,+31
cyanomethyl,68,+34
hydroxy,68,+44
chloromethyl,68,+31
methoxymethyl,69,+31
hydroxymethyl,69,+33
fluoro,76,+44